Lowest calculated barriers found (electronic energies, gas phase; products apart)

Cl[C@@H]1[C@@H]2C=N[C@H]1C2

| product | barrier (kcal/mol) | reaction energy (kcal/mol) | kind |
|---|---|---|---|
| Cl[C@@H]1C=CN2C[C@@H]12 | 37.4 ± 2.1 | -3.9 ± 0.5 | [1,3] shift of a group |
| Cl[C@H]1[C@@H]2CC=CN12 | 39.2 ± 2.1 | -3.0 ± 0.5 | [1,3] shift of a group |

N[SiH2]C1=NCCCN1C=O

| product | barrier (kcal/mol) | reaction energy (kcal/mol) | kind |
|---|---|---|---|
| [C-]#[N+]CCCN(C=O)[SiH2]N | 40.9 ± 0.7 | 2.0 ± 0.7 |  |
| O=CN[SiH2]C1=NCCCN1 | 64.0 ± 0.7 | -1.3 ± 0.7 |  |
| N[SiH2][C@@]12N=CCCN1[C@@H]2O | 68.2 ± 0.7 | 40.2 ± 0.7 |  |
| C=C.C=N/C(=N/C=O)[SiH2]N | 70.8 ± 0.7 | 52.5 ± 0.7 | retro-[4+2] cycloaddition |
| N[SiH]=C=NCCCNC=O | 73.1 ± 0.7 | 42.4 ± 0.7 |  |
| C=O.N[SiH2]C1=NCCC=N1 | 83.3 ± 0.7 | 44.9 ± 0.7 | loss of formaldehyde |

C#C[C@@H](C)C1=C([C]OC)[C@@H]1C

| product | barrier (kcal/mol) | reaction energy (kcal/mol) | kind |
|---|---|---|---|
| C#CC(C)/C(C#COC)=C/C | 8.6 ± 0.5 | -50.0 ± 0.5 | ring opening |